Computed reactions, easiest found (gas phase, no zero-point energy; products apart)

**OB(O)C1=C[C@H]2CC[C@@H]1C2**
* C=C.OB(O)C1=CCC=C1, barrier 200 ± 3 kJ/mol, ΔE 128 ± 3 kJ/mol
* OB1O[C@]12C[C@H]1CC[C@@H]2C1, barrier 289 ± 3 kJ/mol, ΔE 115 ± 3 kJ/mol
* C=C[C@@H]1CC=C[C@H]1B(O)O, barrier 303 ± 3 kJ/mol, ΔE 51 ± 3 kJ/mol
* C=CC1CC=C(B(O)O)C1, barrier 323 ± 3 kJ/mol, ΔE 39 ± 3 kJ/mol
**CC(=O)OC1=C[C@H]2CC[C@@H]1C2**
* C=C.CC(=O)OC1=CCC=C1, barrier 204 ± 2 kJ/mol, ΔE 124 ± 2 kJ/mol
* C=C=O.O=C1C[C@H]2CC[C@@H]1C2, barrier 248 ± 2 kJ/mol, ΔE 76 ± 2 kJ/mol
* C=C=O.OC1=C[C@H]2CC[C@@H]1C2, barrier 303 ± 2 kJ/mol, ΔE 147 ± 2 kJ/mol
* C=C(O)OC1=C[C@H]2CC[C@@H]1C2, barrier 313 ± 2 kJ/mol, ΔE 108 ± 2 kJ/mol
* C=CC1CC=C(OC(C)=O)C1, barrier 322 ± 2 kJ/mol, ΔE 35 ± 2 kJ/mol
**CN(C)C1=C[C@H]2CC[C@@H]1C2**
* C=C.CN(C)C1=CCC=C1, barrier 212 ± 3 kJ/mol, ΔE 128 ± 3 kJ/mol
* CN(C)[C@@]12C=CCC[C@@H]1C2, barrier 260 ± 9 kJ/mol, ΔE 56 ± 3 kJ/mol
* C=CC1CC=C(N(C)C)C1, barrier 333 ± 3 kJ/mol, ΔE 36 ± 3 kJ/mol
* C1=C[C@@H]2CC[C@H]1C2.C=NC, barrier 431 ± 9 kJ/mol, ΔE 92 ± 3 kJ/mol
**FC(F)(F)C1=C[C@H]2CC[C@@H]1C2**
* C=C.FC(F)(F)C1=CCC=C1, barrier 203 ± 3 kJ/mol, ΔE 128 ± 3 kJ/mol
* C=C[C@@H]1CC=C[C@H]1C(F)(F)F, barrier 317 ± 3 kJ/mol, ΔE 32 ± 3 kJ/mol
* C=CC1CC=C(C(F)(F)F)C1, barrier 322 ± 3 kJ/mol, ΔE 36 ± 3 kJ/mol
**C1=C([C@H]2CO2)[C@@H]2CC[C@H]1C2**
* O=CCC1=C[C@H]2CC[C@@H]1C2, barrier 200 ± 9 kJ/mol, ΔE -93 ± 2 kJ/mol
* CC(=O)C1=C[C@H]2CC[C@@H]1C2, barrier 262 ± 9 kJ/mol, ΔE -133 ± 2 kJ/mol
* C=C[C@H]1CC=C([C@H]2CO2)C1, barrier 316 ± 2 kJ/mol, ΔE 35 ± 2 kJ/mol
**OCCC1=C[C@H]2CC[C@@H]1C2**
* C=C1C[C@H]2CC[C@@H]1C2.C=O, barrier 173 ± 2 kJ/mol, ΔE 74 ± 2 kJ/mol
* C1C[C@]2(C[C@H]3CC[C@@H]2C3)O1, barrier 269 ± 2 kJ/mol, ΔE 15 ± 2 kJ/mol
* C1C[C@@H]2[C@@H]3CC[C@@H](C3)[C@H]2O1, barrier 317 ± 2 kJ/mol, ΔE 54 ± 2 kJ/mol
* C1C[C@H]2[C@@H]3CC[C@@H](C3)[C@@H]2O1, barrier 343 ± 2 kJ/mol, ΔE 51 ± 2 kJ/mol
* C=O.CC1=C[C@H]2CC[C@@H]1C2, barrier 393 ± 2 kJ/mol, ΔE 82 ± 2 kJ/mol
**CC(=O)CC1=C[C@H]2CC[C@@H]1C2**
* C=C.CC(=O)CC1=CCC=C1, barrier 205 ± 2 kJ/mol, ΔE 125 ± 2 kJ/mol
* CC1=C[C@H]2[C@@H]3CC[C@@H](C3)[C@H]2O1, barrier 267 ± 2 kJ/mol, ΔE -32 ± 2 kJ/mol
* O=C1CC2(C1)C[C@H]1CC[C@@H]2C1, barrier 283 ± 9 kJ/mol, ΔE 5 ± 2 kJ/mol
**FC(F)(F)OC1=C[C@H]2CC[C@@H]1C2**
* C=C.FC(F)(F)OC1=CCC=C1, barrier 203 ± 4 kJ/mol, ΔE 125 ± 4 kJ/mol
* C=CC1CC=C(OC(F)(F)F)C1, barrier 322 ± 4 kJ/mol, ΔE 33 ± 4 kJ/mol
* C=C[C@@H]1CC=C[C@H]1OC(F)(F)F, barrier 333 ± 4 kJ/mol, ΔE 30 ± 4 kJ/mol
* FC(F)(F)O[C@@H]1[C@@H]2CC[C@H]3[C@@H]2[C@H]31, barrier 377 ± 9 kJ/mol, ΔE 64 ± 4 kJ/mol